Loss of carbon dioxide, calculated (gas phase, no zero-point energy; products apart; closed-shell steps only; ±0.5 kcal/mol)

(reaction energy; kcal/mol)
CC(C)SSC(=O)O>>CC(C)[SH]=S.O=C=O  14.2
CC(C)[C@H]1CC[C@@H](C(=O)O)C1=O>>CC(C)C1CCC=C1O.O=C=O  6.6
O=C(O)C1CCCC1=O>>O=C=O.OC1=CCCC1  7.0
O=C1OCC2CN2O1>>C=NC1CO1.O=C=O  -34.2
CC(=C=COC=O)CN>>C#CC(C)CN.O=C=O  -19.9
C=C(CN)OC(=O)F>>C=C(F)CN.O=C=O  -11.1
O=C(O)C=S>>C=S.O=C=O  -5.8
CC(C)[C@H]1CC[C@@H](C(=O)O)C1=O>>CC(C)C1CCCC1=O.O=C=O  -5.2
CC(=C=COC=O)CN>>C=C=C(C)CN.O=C=O  -20.9
O=C(O)C1CCCC1=O>>O=C1CCCC1.O=C=O  -4.5
O=C(O)CC1CCCC1=O>>CC1CCCC1=O.O=C=O  -4.2
C[Si](C)(Cl)CCC(=O)O>>CC[Si](C)(C)Cl.O=C=O  -4.0